Easiest reactions found, calculated (gas phase, no zero-point energy; products apart; ±3 kJ/mol)

product, barrier, reaction energy (kJ/mol)

**COCC#COCNSC**
C=NSC.COCC=C=O	86	-61
COCC(=C=O)CNSC	157	-138
C=NSC.COCC#CO	187	+72
C=N.COCC(=C=O)SC	188	-88
C=C=COCNSC.C=O	203	+17
C=C=C(OC)OCNSC	251	-37